Easiest calculated reactions found for CC#CCC#N, by partner (gas phase, no zero-point energy; reactants and products apart; from a machine-learned potential, ±0.6 kcal/mol)

| partner | products | barrier (kcal/mol) | reaction energy (kcal/mol) |
|---|---|---|---|
| phosphaethene | C=C=C(CC#N)PC | 14.5 | -30.4 |
| trimethylamine | CC#CC=C=N.CN(C)C | 24.9 | 21.9 |
| isoprene | CC1=CCC(CC#N)=C(C)C1 | 25.6 | -59.7 |
| dimethylamine | CC#CCC(=N)N(C)C | 44.5 | -16.6 |
| ethanol | CCO/C(C)=C/CC#N | 46.0 | -29.8 |
| hydrogen fluoride | CC#CCC(=N)F | 46.4 | -5.9 |